Computed reactions, easiest found (electronic energies, gas phase; ±0.5 kcal/mol)

From CC1=C2C(=O)C2CO1

| product | barrier (kcal/mol) | reaction energy (kcal/mol) | kind |
|---|---|---|---|
| C=CC(=C=O)C(C)=O | 14 | -49 |  |
| C=C1OCC2C(O)=C12 | 36 | 16 | [1,5] hydrogen shift |